Calculated barriers for different R in [R]C(C)=N[OH2+] ([1,2] hydrogen shift) (electronic energies, gas phase; lowest routes found; ±0.5 kcal/mol)

R = 4-chlorophenyl: C/C(=N\[OH2+])c1ccc(Cl)cc1 → C/C(=[NH+]\O)c1ccc(Cl)cc1

| R | barrier relative to R = H (kcal/mol) | reaction energy (kcal/mol) |
|---|---|---|
| 2-oxopropyl | -19.3 | -32.5 |
| 2-hydroxyethyl | -17.1 | -32.7 |
| dimethylamino | -12.5 | -34.6 |
| amino | -9.5 | -36.5 |
| 4-methoxyphenyl | -7.8 | -31.2 |
| phenoxy | -7.7 | -33.4 |
| 2-furyl | -7.4 | -33.5 |
| acetoxy | -6.9 | -35.0 |
| 4-methylphenyl | -6.2 | -30.2 |
| 4-chlorophenyl | -5.6 | -29.4 |
| phenyl | -5.3 | -29.7 |
| hydroxy | -4.6 | -26.0 |
| 4-cyanophenyl | -4.2 | -28.4 |
| vinyl | -3.8 | -28.8 |
| ethynyl | -2.2 | -28.5 |
| methyl | -1.8 | -26.4 |
| fluoro | -1.7 | -28.1 |
| methoxymethyl | -1.2 | -32.5 |
| chloromethyl | -0.7 | -29.0 |
| methoxycarbonyl | -0.6 | -28.1 |
| cyano | -0.1 | -26.5 |
| cyanomethyl | -0.1 | -28.5 |
| H | 0.0 | -24.8 |
| difluoromethyl | 0.8 | -26.6 |
(R = H: 34.2 kcal/mol)